Isomers by computed energy, kcal/mol (electronic energies, gas phase; best shapes found; ±0.7 kcal/mol)

C[C@]1([C@H](S)SS)CCCO1  0.0
C/C(CCCO)=C(\S)SS  9.8
C=CC[C@@](C)(O)[C@H](S)SS  10.2
C=C(CCCO)C(S)SS  12.8
CC1(C(S)[SH]=S)CCCO1  17.8

Cc1coc(N)c1  0.0
C/C(C=O)=C\C=N  12.6
C/C(C=O)=C/C=N  14.6
CC(=C=CN)C=O  29.2
CC1=C(C=N)C1O  52.2